[1,5] hydrogen shift: 9 computed examples (electronic energies, gas phase; closed-shell steps only; from a machine-learned potential)

(barrier, reaction energy; kJ/mol)
C/C(C=N)=C(/N)CF>>C/C(=C/N)C(=N)CF  149 ± 2  -7 ± 2
N/C=C(/N)C#CON>>N=CC(N)=C=CON  140 ± 2  -64 ± 2
C=C1CCC(O)=N1>>CC1=NC(O)=CC1  322 ± 2  17 ± 2
CC([SiH3])N(C)C(=O)CF>>CC([SiH2-])/[N+](C)=C(/O)CF  343 ± 3  277 ± 3
C=C(/C=N\C)C(C)Cl>>C=N/C=C(\C)C(C)Cl  143 ± 2  -27 ± 2
C=C1C=NC(=S)/C1=C/C>>C=CC1=C(C)C=NC1=S  170 ± 3  12 ± 3
C=C(NN)C(C)C#N>>C=C([N-]N)C(C)C#[NH+]  320 ± 9  256 ± 9
CP/C=C1\C=CC1>>CPCC1=CC=C1  363 ± 2  143 ± 2
C#C/C=C\C(F)SC>>C=C=C/C=C(/F)SC  209 ± 2  -13 ± 2